Computed reactions, easiest found (gas phase, no zero-point energy; products apart; closed-shell steps only)

COOC(C=S)(N=O)SCO
→ COO[C@]1(N=O)SCO[C@H]1S: energy change -0.57 ± 0.03 eV, Ea = 1.36 ± 0.03 eV
→ C=O.COOC(S)(C=S)N=O: energy change +0.85 ± 0.03 eV, Ea = 2.17 ± 0.03 eV  (loss of formaldehyde)


CCC1=C(C)ON1C
→ CC/C(=N\C)C(C)=O: energy change -2.44 ± 0.02 eV, Ea = 0.84 ± 0.09 eV  (ring opening)
→ CC/C(=N/C)C(C)=O: energy change -2.22 ± 0.02 eV, Ea = 1.01 ± 0.09 eV  (ring opening)


CC1=C(C)C(C)(C)C(O)N1
→ C/C(N)=C(\C)C(C)(C)C=O: energy change +0.52 ± 0.03 eV, Ea = 1.76 ± 0.03 eV
→ CC(=N)C(C)C(C)(C)C=O: energy change +0.35 ± 0.03 eV, Ea = 1.94 ± 0.03 eV
→ CC1=N[C@H](O)C(C)(C)[C@H]1C: energy change -0.14 ± 0.03 eV, Ea = 3.26 ± 0.03 eV
→ CC(C)=C(C)C(C)NC=O: energy change +0.09 ± 0.03 eV, Ea = 3.41 ± 0.03 eV
→ C.CC1=NC(O)C(C)=C1C: energy change +0.54 ± 0.03 eV, Ea = 3.50 ± 0.03 eV  (loss of methane)


O=C(N1CCOC1)C(Cl)(Cl)Br
→ C=COC/N=C(\O)C(Cl)(Cl)Br: energy change +0.84 ± 0.03 eV, Ea = 3.21 ± 0.03 eV
→ ClC(Cl)(Br)C1=NCOCCO1: energy change +0.74 ± 0.03 eV, Ea = 3.45 ± 0.03 eV  ([1,3] shift of a group)
→ C1=NCOC1.O=CC(Cl)(Cl)Br: energy change +1.25 ± 0.04 eV, Ea = 3.59 ± 0.03 eV
→ C=CN(CO)C(=O)C(Cl)(Cl)Br: energy change +0.27 ± 0.03 eV, Ea = 3.65 ± 0.03 eV
→ C=COCNC(=O)C(Cl)(Cl)Br: energy change +0.35 ± 0.03 eV, Ea = 3.97 ± 0.03 eV